Calculated reaction energies (gas phase, no zero-point energy; reactants and products apart; closed-shell steps only; machine-learned potential, ±0.5 kcal/mol)

# CC#CCC=N.NC1=CCC=N1

| product | reaction energy (kcal/mol) | kind |
|---|---|---|
| C/C(=C\CC=N)C1CC=NC1=N | -36.4 | addition |

---

# CC(Br)C#CN

| product | reaction energy (kcal/mol) | kind |
|---|---|---|
| Br.CC=C=C=N | 20.4 | loss of hydrogen bromide |
| CC=C=C(N)Br | -0.6 | [1,3] shift of a group |
| Br.C=CC#CN | 19.1 | loss of hydrogen bromide |
| CC(Br)C=C=N | -12.9 |  |
| CC(Br)=C=C=N.[H][H] | 34.3 | loss of hydrogen |

---

# CSOC(C)N=O

| product | reaction energy (kcal/mol) | kind |
|---|---|---|
| CC1OSC[NH+]1[O-] | 4.1 |  |
| CSO/C(C)=[NH+]\[O-] | -4.1 | [1,2] hydrogen shift |
| CSO/C(C)=N/O | -18.8 | [1,3] hydrogen shift |

---

# C=NC1(Br)CCO1

| product | reaction energy (kcal/mol) | kind |
|---|---|---|
| BrC/N=C1\CCO1 | -9.8 | [1,3] shift of a group |
| C=NC(=O)CCBr | -24.8 |  |
| C=NC(=C)Br.C=O | 20.2 | retro-[2+2] cycloaddition |
| C=C.C=NC(=O)Br | 2.2 | retro-[2+2] cycloaddition |
| BrC1=NCOCC1 | -22.3 | [1,3] shift of a group |
| C/N=C(/Br)CC=O | -14.0 |  |

---

# CC1=C(C)CN=C1

| product | reaction energy (kcal/mol) | kind |
|---|---|---|
| CC1=CN=CC1C | 4.6 | [1,5] hydrogen shift |
| Cc1c[nH]cc1C | -11.8 | [1,5] hydrogen shift |
| CC1=C(C)CN[C]1 | 34.2 | [1,2] hydrogen shift |
| [C-]#[N+]C/C(C)=C/C | 24.7 |  |

---

# CC(C)C(Cl)(Br)SCCC#N

| product | reaction energy (kcal/mol) | kind |
|---|---|---|
| C=CC#N.CC(C)C(S)(Cl)Br | 24.9 |  |
| CC(C)[C@](Cl)(Br)SC[C@@H]1C=N1 | 43.3 |  |
| CC(C)[C@](Cl)(Br)S[C@H](C)C#N | 1.1 |  |
| C=CSC(Cl)(Br)C(C)C.[C-]#[NH+] | 45.1 |  |

---

# C=C1NCC1=N.CC=C=NC=O

| product | reaction energy (kcal/mol) | kind |
|---|---|---|
| C/C=C(\CC1NCC1=N)N=C=O | -48.9 | addition |
| C/C=C1\NC2=C(CN1C=O)NC2 | -36.7 | [4+2] cycloaddition |
| CC=C=NC1NC2=C(CO1)NC2 | -1.7 | [4+2] cycloaddition |

---

# C=C(Cl)/C(C)=C\C

| product | reaction energy (kcal/mol) | kind |
|---|---|---|
| C=C/C(C)=C(\C)Cl | -2.9 | [1,5] hydrogen shift |
| CC1=C(Cl)CC1C | 3.1 | ring closure (ring of 4) |
| C#C/C(C)=C\C.Cl | 27.9 | loss of hydrogen chloride |